Partners for C=CCl: lowest calculated barriers found (electronic energies, gas phase; reactants and products apart; closed-shell steps only; from a machine-learned potential)

| partner | products | barrier (kJ/mol) | reaction energy (kJ/mol) |
|---|---|---|---|
| 1,3-butadiene | ClC1CC=CCC1 | 96 ± 2 | -197 ± 2 |
| pyridine | Cl[C@@H]1C[C@H]2C=C[C@@H]1C=N2 | 130 ± 3 | -30 ± 3 |
| hydrogen chloride | CC(Cl)Cl | 172 ± 1 | -80 ± 1 |
| hydrogen fluoride | CC(F)Cl | 207 ± 1 | -73 ± 1 |
| ethanol | C=COCC.Cl | 211 ± 2 | -16 ± 2 |
| methyl vinyl ether | CC(Cl)CCC=O | 278 ± 9 | -199 ± 2 |